Calculated reactions, lowest barriers found (gas phase, electronic energies; products apart; closed-shell steps only; from a machine-learned potential)

O=C(O)C[C@H]1CCC=C[C@@H]1O

| product | barrier (kcal/mol) | reaction energy (kcal/mol) | kind |
|---|---|---|---|
| OC1(O)C[C@H]2CCC=C[C@@H]2O1 | 46.1 ± 0.4 | +11.3 ± 0.4 |  |
| O.O=C=C[C@H]1CCC=C[C@@H]1O | 82.0 ± 0.4 | +38.6 ± 0.4 | loss of water |
| C=CCCC(C=O)CC(=O)O | 86.3 ± 0.4 | +14.2 ± 0.5 |  |
| O=C/C=C\CCCCC(=O)O | 94.7 ± 0.5 | +12.7 ± 0.4 |  |


C1=CC(Oc2ccccc2)CCC1

| product | barrier (kcal/mol) | reaction energy (kcal/mol) | kind |
|---|---|---|---|
| O=C1C=CC=C[C@H]1[C@H]1C=CCCC1 | 41.2 ± 0.5 | +9.4 ± 0.5 | [3,3] sigmatropic shift |
| C1=CCCC=C1.Oc1ccccc1 | 61.9 ± 0.5 | +13.6 ± 0.5 |  |
| C1=CCCCC=1.O=C1C=CC=CC1 | 82.1 ± 0.6 | +74.8 ± 0.5 |  |


C#CC1C=CCCC1

| product | barrier (kcal/mol) | reaction energy (kcal/mol) | kind |
|---|---|---|---|
| C=C1[C@@H]2C=CCC[C@H]12 | 52.9 ± 0.3 | +2.9 ± 0.3 |  |
| C#C/C=C/C=C.C=C | 62.8 ± 0.3 | +40.6 ± 0.3 | retro-[4+2] cycloaddition |
| C1C[C@@H]2[C@@]34C[C@@]23[C@H]4C1 | 93.5 ± 0.3 | +19.7 ± 0.3 |  |


C#C[C@H]1C=CCC[C@H]1B(O)O

| product | barrier (kcal/mol) | reaction energy (kcal/mol) | kind |
|---|---|---|---|
| C=C1OB(O)[C@@H]2CCC=C[C@H]12 | 61.9 ± 0.8 | -22.4 ± 0.8 |  |
| C#C[C@@H]1[C@H]2CCC[C@@H]1OB2O | 68.4 ± 0.8 | -3.2 ± 0.8 |  |
| C#C/C=C\CC/C=C/B(O)O | 93.4 ± 2.1 | +15.1 ± 0.8 |  |


C[C@H]1C=CCC[C@H]1[C@H]1CO1

| product | barrier (kcal/mol) | reaction energy (kcal/mol) | kind |
|---|---|---|---|
| CC(=O)[C@@H]1CCC=C[C@@H]1C | 63.4 ± 2.0 | -27.3 ± 0.4 |  |


C#CC[C@H]1CCC=C[C@@H]1C(=O)O

| product | barrier (kcal/mol) | reaction energy (kcal/mol) | kind |
|---|---|---|---|
| C#CCC1CC=CCC1.O=C=O | 76.3 ± 0.5 | -4.0 ± 0.5 | loss of carbon dioxide |
| C#CCC1CCC=CC1=C=O.O | 81.4 ± 0.5 | +34.3 ± 0.5 | loss of water |